Computed reactions and their energies (gas phase, electronic energies; relative to separate molecules; products apart, ions in contact; closed-shell steps only; machine-learned potential)

reactant: CSCC([O:3][C:2](=O)[CH2:1][Si](C)(C)C)=[O:4]
product: CSCC(=[O:3])[OH:4].C[Si](C)(C)[CH:1]=[C:2]=O
bonds: broken C1–H5, C2–O3; formed O4–H5
reaction energy: 18.6 ± 0.9 kcal/mol

reactant: CS[CH2:2]C(OC(=O)C[Si](C)(C)C)=[O:1]
product: CS/[CH:2]=C(\OC(=O)C[Si](C)(C)C)[OH:1]
bonds: broken C2–H3; formed O1–H3
reaction energy: 13.8 ± 0.9 kcal/mol

reactant: CSC[C:2](=O)[O:1]C(=O)C[Si](C)(C)[CH3:3]
product: CSC[C:2](=O)[CH2:3][Si](C)(C)CC(=O)[OH:1]
bonds: broken O1–C2, C3–H4; formed O1–H4, C2–C3
reaction energy: -6.8 ± 0.9 kcal/mol

reactant: CSCC(=O)OC(=O)[CH2:1][Si:2](C)(C)[CH3:3]
product: CSCC(=O)OC(=O)[CH:1]=[Si:2](C)C.[CH4:3]
bonds: broken C1–H4, Si2–C3; formed C3–H4
reaction energy: 45.2 ± 0.9 kcal/mol

* * *

reactant: N[CH2:2]/C(=C\C=[CH2:1])CBr
product: N/[CH:2]=C(/C=C\[CH3:1])CBr
bonds: broken C2–H3; formed C1–H3
reaction energy: -5.5 ± 0.6 kcal/mol

reactant: C(/C=C(\C[NH2:2])[CH2:3][Br:4])=[CH2:1]
product: C1=C[CH2:1][NH2+:2]CC1=[CH2:3].[Br-:4]
bonds: broken C3–Br4; formed C1–N2
reaction energy: -7.6 ± 0.6 kcal/mol

reactant: NC/[C:2](=C\C=[CH2:1])CBr
product: NC[C:2]1(CBr)C=C[CH2:1]1
bonds: formed C1–C2
reaction energy: 10.7 ± 0.6 kcal/mol

reactant: C=C/[CH:1]=[C:2](/CBr)C[NH2:3]
product: C=C[CH2:1][C:2]1(CBr)C[NH:3]1
bonds: broken N3–H4; formed C1–H4, C2–N3
reaction energy: 13.6 ± 0.6 kcal/mol

* * *

reactant: CC(C)(S)/[CH:4]=[CH:3]/[O:2]C(N)=[CH2:1]
product: CC(C)(S)[C:4]#[CH:3].NC([CH3:1])=[O:2]
bonds: broken O2–C3, C4–H5; formed C1–H5
reaction energy: 4.7 ± 0.7 kcal/mol

reactant: C=[C:1]([NH2:2])[O:3]/C=[CH:4]/C(C)(C)S
product: C=[C:1]=[NH:2].CC(C)(S)[CH2:4]C=[O:3]
bonds: broken C1–O3, N2–H5; formed C4–H5
reaction energy: 14.7 ± 0.7 kcal/mol

reactant: CC(C)(S)/C=[CH:3]/[O:2]C(N)=[CH2:1]
product: CC(C)(S)/C=[CH:3]/[CH2:1]C(N)=[O:2]
bonds: broken O2–C3; formed C1–C3
reaction energy: -32.5 ± 0.7 kcal/mol

reactant: CC(C)(S)/C=C/OC(=[CH2:1])[NH2:2]
product: CC(C)(S)/C=C/OC([CH3:1])=[NH:2]
bonds: broken N2–H3; formed C1–H3
reaction energy: -10.6 ± 0.7 kcal/mol

reactant: C=[C:1]([NH2:2])[O:3]/C=C/C(C)(C)S
product: C=[C:1]=[NH:2].CC(C)(S)/C=C/[OH:3]
bonds: broken C1–O3, N2–H4; formed O3–H4
reaction energy: 23.1 ± 0.7 kcal/mol

* * *

reactant: C/[N:1]=N/[SH:2]
product: C[NH:1]N=[S:2]
bonds: broken S2–H3; formed N1–H3
reaction energy: 0.3 ± 0.3 kcal/mol

reactant: C/N=[N:1]/[SH:2]
product: C/N=[NH+:1]/[S-:2]
bonds: broken S2–H3; formed N1–H3
reaction energy: 7.9 ± 0.3 kcal/mol

reactant: S/[N:2]=N/[CH3:1]
product: S[NH:2]N=[CH2:1]
bonds: broken C1–H3; formed N2–H3
reaction energy: 3.3 ± 0.3 kcal/mol

* * *

reactant: C/N=C1/CC[N:1](C)[S:2][CH2:3]1
product: C/N=C(/CC[NH:1]C)[CH:3]=[S:2]
bonds: broken N1–S2, C3–H4; formed N1–H4
reaction energy: 11.0 ± 0.6 kcal/mol

reactant: CN1CC/C(=N/[CH3:1])[CH2:3][S:2]1
product: CN(CCC(N=[CH2:1])=[CH2:3])[SH:2]
bonds: broken C1–H4, S2–C3; formed S2–H4
reaction energy: 21.3 ± 0.6 kcal/mol

* * *

reactant: C=CC(C=N)=[CH2:2].N#C[CH:1]1NCS1
product: C=C/C(=C/[NH-])[CH3:2].N#C[C:1]1=[NH+]CS1
bonds: broken C1–H3; formed H3–C2
reaction energy: 27.8 ± 2.3 kcal/mol